Computed reactions and their energies (electronic energies, gas phase; relative to the pair in contact; products in contact; closed-shell steps only; ±2 kJ/mol)

C#CC[SH:1].C[O+]=[CH2:2] → C#CC[SH+:1][CH2:2]OC (addition): formed S1–C2; ΔE -55 kJ/mol

C#CC[SH:1].C=[O+:2][CH3:3] → C#CC[SH+:1][CH3:3].C=[O:2] (substitution at carbon): broken O2–C3; formed S1–C3; ΔE -77 kJ/mol

C=[O+:3][CH3:4].F[C:1](F)(CS)[F:2] → C=[O:3].F[C+:1](F)CS.[F:2][CH3:4] (loss of fluoromethane): broken C1–F2, O3–C4; formed F2–C4; ΔE +163 kJ/mol

[CH3:1][SH:2].[O-]N=[O:3] → O=N[O:3][CH3:1].[SH-:2] (substitution at carbon): broken C1–S2; formed C1–O3; ΔE +74 kJ/mol

COCC[SH:1].[O-]N=[O:2] → COCC[S-:1].O=N[OH:2] (hydrogen transfer between molecules): broken S1–H3; formed H3–O2; ΔE +8 kJ/mol

COC[CH2:1][SH:2].[O-]N=[O:3] → COC[CH2:1][O:3]N=O.[SH-:2] (substitution at carbon): broken C1–S2; formed C1–O3; ΔE +65 kJ/mol

C(C[O:2][CH3:3])[SH:1].[O-]N=[O:4] → C(C[OH:2])[S-:1].O=N[O:4][CH3:3] (exchange): broken S1–H5, O2–C3; formed O2–H5, C3–O4; ΔE +34 kJ/mol

C[O:2][CH2:1]CS.[O-]N=[O:3] → C[O-:2].O=N[O:3][CH2:1]CS (substitution at carbon): broken C1–O2; formed C1–O3; ΔE +145 kJ/mol

FCC[SH:1].[O-]N=[O:2] → FCC[S-:1].O=N[OH:2] (hydrogen transfer between molecules): broken S1–H3; formed H3–O2; ΔE +2 kJ/mol

FC[CH2:1][SH:2].[O-]N=[O:3] → O=N[O:3][CH2:1]CF.[SH-:2] (substitution at carbon): broken C1–S2; formed C1–O3; ΔE +64 kJ/mol

F[CH2:3][CH2:1][SH:2].[O-]N=[O:4] → F[CH:3]=[CH2:1].O=N[OH:4].[SH-:2] (fragmentation): broken C1–S2, C3–H5; formed H5–O4; ΔE +47 kJ/mol

C1OC1C[SH:1].[O-]N=[O:2] → C1OC1C[S-:1].O=N[OH:2] (hydrogen transfer between molecules): broken S1–H3; formed H3–O2; ΔE -3 kJ/mol

SCC1[CH2:1][O:2]1.[O-]N=[O:3] → O=N[O:3][CH2:1]C(CS)[O-:2] (two become one): broken C1–O2; formed C1–O3; ΔE +36 kJ/mol

O=N[O-].S[CH2:1][CH:2]1C[O:3]1 → O=N[O-].S/[CH:1]=[CH:2]/C[OH:3] (exchange): broken C1–H4, C2–O3; formed O3–H4; ΔE -41 kJ/mol

C([SH:1])[CH:2]1C[O:3]1.[O-]N=[O:4] → O=N[O:4][CH:2](C[S-:1])C[OH:3] (two become one): broken S1–H5, C2–O3; formed C2–O4, O3–H5; ΔE -62 kJ/mol

O=N[O-:4].SC[CH:1]1[CH2:2][O:3]1 → O=N[OH:4].SC/[CH:1]=[CH:2]/[O-:3] (exchange): broken C1–O3, C2–H5; formed H5–O4; ΔE -15 kJ/mol

C([SH:1])[CH:2]1O[CH2:3]1.[O-]N=[O:4] → O=N[O:4][CH:2](C[S-:1])O[CH3:3] (two become one): broken S1–H5, C2–C3; formed C2–O4, C3–H5; ΔE -6 kJ/mol